Computed reactions and their energies (electronic energies, gas phase; relative to separate molecules; from a machine-learned potential)

Reactant: C=C=CC(=C)C.Oc1ccccc1
Product: C=C(C)/C=C1\C[C@H]2C=C[C@@H]1C(O)=C2
Reaction energy: -8.9 ± 0.6 kcal/mol

Reactant: C=C=CC(=C)C.Oc1ccccc1
Product: C=C=CC(C)(C)Oc1ccccc1
Reaction energy: -10.1 ± 0.5 kcal/mol

---

Reactant: C=C=CF.Oc1ccccc1
Product: O[C@@]12C=C[C@@H](C=C1)/C(=C\F)C2
Reaction energy: -12.8 ± 0.8 kcal/mol

Reactant: C=C=CF.Oc1ccccc1
Product: O[C@@]12C=C[C@@H](C=C1)/C(=C/F)C2
Reaction energy: -13.7 ± 0.8 kcal/mol

Reactant: C=C=CF.Oc1ccccc1
Product: OC1=C[C@H]2C=C[C@@H]1/C(=C\F)C2
Reaction energy: -14.9 ± 0.8 kcal/mol

Reactant: C=C=CF.Oc1ccccc1
Product: C/C(=C\F)C1C=CC=CC1=O
Reaction energy: -23.1 ± 0.8 kcal/mol

Reactant: C=C=CF.Oc1ccccc1
Product: O=C1C=CC=CC1C/C=C/F
Reaction energy: -21.5 ± 0.8 kcal/mol

Reactant: C=C=CF.Oc1ccccc1
Product: C=C1[C@H](F)[C@@H]2C=C[C@@]1(O)C=C2
Reaction energy: -14.4 ± 0.8 kcal/mol

Reactant: C=C=CF.Oc1ccccc1
Product: C=C[C@H](F)[C@H]1C=CC=CC1=O
Reaction energy: -22.4 ± 0.8 kcal/mol

Reactant: C=C=CF.Oc1ccccc1
Product: C=C1[C@H]2C=C[C@H](C(O)=C2)[C@@H]1F
Reaction energy: -16.8 ± 0.8 kcal/mol

Reactant: C=C=CF.Oc1ccccc1
Product: C=C[C@H](F)[C@@H]1C=CC=CC1=O
Reaction energy: -22.7 ± 0.8 kcal/mol

---

Reactant: C=C=CCC(C)=O.Oc1ccccc1
Product: C=C[C@H](CC(C)=O)[C@@H]1C=CC=CC1=O
Reaction energy: -16.3 ± 0.6 kcal/mol

Reactant: C=C=CCC(C)=O.Oc1ccccc1
Product: CC(=O)C/C=C1/C[C@H]2C=C[C@@H]1C(O)=C2
Reaction energy: -11.3 ± 0.6 kcal/mol

Reactant: C=C=CCC(C)=O.Oc1ccccc1
Product: CC(=O)CC=C=CC1C=CCC(O)=C1
Reaction energy: 8.1 ± 0.6 kcal/mol

---

Reactant: C=C=CC(N)=O.Oc1ccccc1
Product: C=C[C@H](C(N)=O)[C@H]1C=CC=CC1=O
Reaction energy: -14.8 ± 0.9 kcal/mol

---

Reactant: C=C=CCF.Oc1ccccc1
Product: O[C@@]12C=C[C@@H](C=C1)C/C2=C\CF
Reaction energy: -8.9 ± 0.9 kcal/mol

Reactant: C=C=CCF.Oc1ccccc1
Product: O=C1C=CC=CC1C/C=C/CF
Reaction energy: -17.0 ± 0.9 kcal/mol

Reactant: C=C=CCF.Oc1ccccc1
Product: OC1=C[C@H]2C=C[C@@H]1/C(=C\CF)C2
Reaction energy: -10.2 ± 0.9 kcal/mol

Reactant: C=C=CCF.Oc1ccccc1
Product: OC1=C[C@H]2C=C[C@@H]1C/C2=C/CF
Reaction energy: -8.8 ± 0.9 kcal/mol

Reactant: C=C=CCF.Oc1ccccc1
Product: C#C[C@H](CF)[C@@H]1CC=CC=C1O
Reaction energy: 9.5 ± 0.8 kcal/mol

Reactant: C=C=CCF.Oc1ccccc1
Product: O[C@H]1C=CC=C[C@@H]1CC#CCF
Reaction energy: 13.9 ± 0.9 kcal/mol

---

Reactant: C=C=CC(C)(C)C.Oc1ccccc1
Product: C=C(CC(C)(C)C)C1C=CC=CC1=O
Reaction energy: -15.5 ± 0.6 kcal/mol

Reactant: C=C=CC(C)(C)C.Oc1ccccc1
Product: C=C1[C@H](C(C)(C)C)[C@@H]2C=C[C@@]1(O)C=C2
Reaction energy: -2.5 ± 0.6 kcal/mol

---

Reactant: C=C=CC.Oc1ccccc1
Product: C=C1[C@H](C)[C@@H]2C=C[C@@]1(O)C=C2
Reaction energy: -8.4 ± 0.5 kcal/mol

Reactant: C=C=CC.Oc1ccccc1
Product: C=C[C@H](C)[C@H]1C=CC=CC1=O
Reaction energy: -15.4 ± 0.5 kcal/mol

Reactant: C=C=CC.Oc1ccccc1
Product: C/C=C/CC1C=CC=CC1=O
Reaction energy: -17.2 ± 0.5 kcal/mol

Reactant: C=C=CC.Oc1ccccc1
Product: C#C[C@H](C)[C@H]1C=CC=C[C@@H]1O
Reaction energy: 15.4 ± 0.5 kcal/mol

---

Reactant: C=C=CO.Oc1ccccc1
Product: O=C1C=CC=CC1C/C=C\O
Reaction energy: -21.2 ± 0.5 kcal/mol

Reactant: C=C=CO.Oc1ccccc1
Product: C=C1[C@H]2C=C[C@H](C(O)=C2)[C@@H]1O
Reaction energy: -13.2 ± 0.5 kcal/mol

Reactant: C=C=CO.Oc1ccccc1
Product: C=C1[C@H]2C=C[C@H](C=C2O)[C@@H]1O
Reaction energy: -13.5 ± 0.5 kcal/mol

Reactant: C=C=CO.Oc1ccccc1
Product: C=C(C=O)C1C=CC=C(O)C1
Reaction energy: -19.1 ± 0.5 kcal/mol

Reactant: C=C=CO.Oc1ccccc1
Product: C=C(C=O)C1C=C(O)C=CC1
Reaction energy: -17.5 ± 0.5 kcal/mol

Reactant: C=C=CO.Oc1ccccc1
Product: OC#CCC1C=C(O)C=CC1
Reaction energy: 16.4 ± 0.5 kcal/mol

---

Reactant: C=C=CCO.C=P
Product: CPCC#CCO
Reaction energy: -29.1 ± 0.5 kcal/mol

Reactant: C=C=CCO.C=P
Product: C#CC(CO)PC
Reaction energy: -27.8 ± 0.5 kcal/mol

Reactant: C=C=CCO.C=P
Product: C=C(/C=C/O)PC
Reaction energy: -47.6 ± 0.5 kcal/mol

Reactant: C=C=CCO.C=P
Product: C#CC(CO)CP
Reaction energy: -25.1 ± 0.5 kcal/mol

Reactant: C=C=CCO.C=P
Product: C=C=CCOPC
Reaction energy: -35.3 ± 0.5 kcal/mol

---

Reactant: C#CCC=C=C.C=P
Product: C#C/C=C/C(=C)PC
Reaction energy: -47.6 ± 0.6 kcal/mol

Reactant: C#CCC=C=C.C=P
Product: C#CCC#CCPC
Reaction energy: -30.6 ± 0.6 kcal/mol

Reactant: C#CCC=C=C.C=P
Product: C#CCC(C#C)CP
Reaction energy: -25.2 ± 0.6 kcal/mol

---

Reactant: C=C=CS.C=P
Product: CPCC#CS
Reaction energy: -30.9 ± 0.4 kcal/mol

Reactant: C=C=CS.C=P
Product: C#CC(S)PC
Reaction energy: -27.4 ± 0.4 kcal/mol

Reactant: C=C=CS.C=P
Product: PCCC#CS
Reaction energy: -25.5 ± 0.4 kcal/mol

Reactant: C=C=CS.C=P
Product: C#CC(S)CP
Reaction energy: -23.3 ± 0.4 kcal/mol

Reactant: C=C=CS.C=P
Product: C=C=CSPC
Reaction energy: -40.5 ± 0.4 kcal/mol

---

Reactant: C=C=C.C=P
Product: C#CCPC
Reaction energy: -29.6 ± 0.3 kcal/mol

Reactant: C=C=C.C=P
Product: C#CCCP
Reaction energy: -24.4 ± 0.3 kcal/mol

Reactant: C=C=C.C=P
Product: C=CCP=C
Reaction energy: -38.2 ± 0.4 kcal/mol